Partners for CC#CCC=N: lowest calculated barriers found (gas phase, electronic energies; relative to separate molecules; from a machine-learned potential, ±0.6 kcal/mol)

- hydrogen fluoride → CC#CCC(N)F (barrier 27.0 kcal/mol, reaction energy -16.8 kcal/mol)
- isoprene → CC1=CCC(CC=N)=C(C)C1 (barrier 28.5 kcal/mol, reaction energy -56.7 kcal/mol)
- methanethiol → CC#CCC(N)SC (barrier 32.6 kcal/mol, reaction energy -18.3 kcal/mol)
- silane → C/C=C1\CC1N[SiH3] (barrier 34.5 kcal/mol, reaction energy -29.2 kcal/mol)
- ethanol → CC#CCC(N)OCC (barrier 41.3 kcal/mol, reaction energy -17.0 kcal/mol)